Computed reactions, easiest found (gas phase, no zero-point energy; machine-learned potential, ±0.5 kcal/mol)

product, barrier, reaction energy (kcal/mol)

# C=CC1=C2[C@H]1[C@]2(C)[C@H](C)OC
C=CC1=CC/1=C(/C)C(C)OC	41	-20  (ring opening)